Calculated reactions, lowest barriers found (electronic energies, gas phase; relative to separate molecules)

reaction, barrier, reaction energy (kcal/mol)
C=[N+](C)[O-].O=S=O -> CN1COS(=O)O1 | 0.7 ± 0.5 | -8.2 ± 0.5
C=[N+](C)[O-].O=S=O -> C=[N+](C)S(=O)(=O)[O-] | 24.2 ± 0.6 | -44.9 ± 0.5
C=[N+](C)[O-].O=S=O -> O=S1CN(O)CO1 | 49.0 ± 0.5 | -4.5 ± 0.5
C=P.O=S=O -> O=S12=[PH](C1)O2 | 24.8 ± 0.4 | -12.3 ± 0.3
C=P.O=S=O -> C=PO[SH]=O | 37.5 ± 0.4 | 0.7 ± 0.4
C=P.O=S=O -> O=S(O)C=P | 59.0 ± 0.3 | 5.0 ± 0.3
O=S=O.c1ccncc1 -> O=S1OC2C=CC1C=N2 | 35.4 ± 0.8 | 32.6 ± 0.7
O=S=O.c1ccncc1 -> O=S1OC2C=CC1N=C2 | 38.6 ± 0.8 | 35.7 ± 0.7
O=S=O.c1ccncc1 -> O=S1OC2C=CN1C=C2 | 49.4 ± 0.7 | 46.5 ± 0.7
O=S=O.[SiH4] -> O=[SH]O[SiH3] | 34.4 ± 0.3 | -15.0 ± 0.3
O=S=O.[SiH4] -> O=S(O)[SiH3] | 64.4 ± 0.3 | 4.4 ± 0.3